Isomers by computed energy, kcal/mol (gas phase, electronic energies; best shapes found; ±0.5 kcal/mol)

N[C@@H]1C[C@@H](Br)CC1=O  0
N[C@@H]1CC[C@@H](Br)C1=O  3
N=C1CC[C@@H](Br)[C@@H]1O  7
NC1CCC(Br)=C1O  9
CCC(Br)C(=O)C=N  15

CCN=C=C=C(C)[SiH3]  0
C/C=N\[C]/C=C(/C)[SiH3]  6
C/C=N\[C]/C=C(\C)[SiH3]  6
CCN[C]C1=C([SiH3])C1  37

CC(=O)C1CCCC1=O  0
O=C1CCC/C=C/CO1  29
O=C1CCC[C@@H]1[C@H]1CO1  30
OC1=CCC[C@@H]1[C@H]1CO1  39
OC1=C(C2CO2)CCC1  40
O=C=CCCCC1CO1  53
C=CC/C(O)=C\C1CO1  59

C=C1SCOC1C  0
CCOCC=C=S  22
C#CSCOCC  37
[C]1CCCOCS1  50
C=[C-]/[S+]=C\OCC  72